Loss of ethanol, calculated barrier and reaction energy (gas phase, no zero-point energy; products apart; closed-shell steps only; ±2 kJ/mol)

(barrier, reaction energy; kJ/mol)
CCOC1(O)OC=NO1 | CCO.O=c1ocno1 | 169 | 12
CCOC1(N)C=C(C)C1 | CC1=CC(=N)C1.CCO | 213 | 53
CCOC1CCP1 | C1=PCC1.CCO | 227 | 69
CCO[C@H]1[C@H](C)[C@]1(O)F | CC1=CC1(O)F.CCO | 329 | 124
CCO/C(S)=C(/C)N | CC(N)=C=S.CCO | 168 | 109
CCOC1CCP1 | C1=CPC1.CCO | 306 | 77